Calculated reaction energies (electronic energies, gas phase; relative to separate molecules; machine-learned potential, ±0.7 kcal/mol)

C/C=C\C=O.FB(F)F
  C[C@@H](B(F)F)[C@@H](F)C=O   energy change +19.5 kcal/mol

C=CC(=C)OC.COCN
  C/C=C(\CNCOC)OC   energy change -13.1 kcal/mol
  C=C(CCNCOC)OC   energy change -13.3 kcal/mol
  C/C=C(\CC(N)OC)OC   energy change -23.1 kcal/mol
  C=CC(C)(NCOC)OC   energy change -12.2 kcal/mol
  C=C(OC)C(CN)COC   energy change -16.5 kcal/mol

CBC.NCc1ccc(Cl)cc1
  CB(C)C1C=C(CN)CC=C1Cl   energy change -2.8 kcal/mol
  CB(C)[C@]1(Cl)C=C[C@@H](CN)C=C1   energy change -0.8 kcal/mol
  CB(C)C1C=C(Cl)CC=C1CN   energy change -1.4 kcal/mol
  CB(C)[C@]1(CN)C=C[C@@H](Cl)C=C1   energy change +1.4 kcal/mol
  CBCC1C=C(Cl)CC=C1CN   energy change +10.8 kcal/mol